Isomers by computed energy, kcal/mol (gas phase, no zero-point energy; best shapes found)

O=CC1(S)CCOCO1  0
O[C@@H]1S[C@]12CCOCO2  3 ± 1
CCOCOC(=S)C=O  9 ± 1
O=CC(=S)CCOCO  10 ± 1
O=C/C(S)=C\COCO  12 ± 1
C=CC(S)(C=O)OCO  14 ± 1

C/C=C1\CCC(C)=N1  0
CCC1=CCC(C)=N1  0
CCC1C=CC(C)=N1  1 ± 1
CCC1=N[C@@]2(C)C[C@@H]12  45 ± 1

CC1C=NNC1  0
CC(C)=CN=N  13 ± 1
CC(C)C=[N+]=[N-]  14 ± 1
CC(C)C1N=N1  20 ± 1

O=C1CCCOC1  0
C=C(O)CCC=O  5 ± 1
OC1=CCCOC1  8 ± 1
CC1C=C(O)CO1  10 ± 1
C=C/C=C(/O)CO  16 ± 1
COCCC=C=O  24 ± 1

C=CCC1(N)C=C([O-])C=CC1=O  0
C=CCC1=CC([O-])=CC(N)C1=O  0
C=CCC1=CC(=O)C=CC1(N)[O-]  6 ± 1

CCC(=N)C(C)F  0
C/C=C(/N)C(C)F  2 ± 1
C[C@@H]1[C@@H](C)C1(N)F  9 ± 1
CC[C@@]1(N)C[C@H]1F  17 ± 1

O=CC(S)=C=NO  0
ON=C=C1SC1O  19 ± 1
O/N=C1/C(=S)C1O  29 ± 1
O/C=C(\C#[S+])[N-]O  33 ± 2

C=C1C[C@@H](C)CC[C@H]1Cl  0
C=C(C)C(Cl)C/C=C\C  22 ± 1
C=CC(C)C/C(C)=C/Cl  23 ± 1
C=CC(C)C/C(C)=C\Cl  23 ± 1
C=CCCC(Cl)C(=C)C  23 ± 1
C#CCC(C)CCCCl  37 ± 1
Cl[C@@H]1CC[C@@H]2CC[C@@H]1C2  73 ± 1

CC[Si](F)(F)OC  0
COC[Si](C)(F)F  38 ± 1
CO[Si](C)(F)CF  54 ± 1
[CH2-][Si](F)(F)[O+](C)C  83 ± 1

CC[Si](N)(Br)CCCl  0
CCC[Si](N)(Br)CCl  3 ± 1
CC[Si](Cl)(CN)CBr  24 ± 1
CC[Si](N)(CCl)CBr  32 ± 1
CC[Si]([NH3+])([CH-]Cl)CBr  85 ± 1